Computed reactions, easiest found (electronic energies, gas phase; products apart; closed-shell steps only)

C/C(CC1(C)CC1)=N\N

| product | reaction energy (eV) | barrier (eV) | kind |
|---|---|---|---|
| C/C(=C/C1(C)CC1)NN | 0.43 ± 0.03 | 2.94 ± 0.03 | [1,3] hydrogen shift |
| CC/C(C)=C/C(C)=N/N | -0.37 ± 0.03 | 3.40 ± 0.09 |  |
| C.CC1(CC#[N+][NH-])CC1 | 1.84 ± 0.03 | 3.57 ± 0.03 | loss of methane |

CCP1CCOCC1

| product | reaction energy (eV) | barrier (eV) | kind |
|---|---|---|---|
| C=CP(CC)CCO | 0.57 ± 0.02 | 3.35 ± 0.02 |  |
| C=COCCPCC | 0.93 ± 0.02 | 3.38 ± 0.03 |  |
| C1=CPCCO1.CC | 0.90 ± 0.02 | 3.93 ± 0.09 | loss of ethane |

C/C(N)=N/C(C)O[SiH3]

| product | reaction energy (eV) | barrier (eV) | kind |
|---|---|---|---|
| C/C=N/C(C)=N.O[SiH3] | 0.82 ± 0.02 | 1.10 ± 0.02 |  |
| C/C=[N+](/[SiH2][O-])C(C)N | 0.27 ± 0.02 | 2.48 ± 0.02 |  |
| C.CC(=N)/N=C/O[SiH3] | 0.65 ± 0.02 | 2.59 ± 0.02 | loss of methane |